Addition: 25 computed examples (gas phase, no zero-point energy; relative to separate molecules; closed-shell steps only; from a machine-learned potential)

reaction energy, barrier in kcal/mol
C=C(NO)OC.S=NC1(Cl)CS1 | CO/C(CSNC1(Cl)CS1)=N/O | -50.5 ± 0.8 | -1.6 ± 0.8
CC#CC(C)C.CN(C)CN=S | CC(C)=C=C(C)SNCN(C)C | -38.8 ± 2.2 | 5.2 ± 2.2
Oc1ncco1.S=c1ocno1 | O=c1occn1C1(S)OC=NO1 | -8.5 ± 0.9 | 8.6 ± 0.8
C=C=C=CC.NC(N)=C(O)S | C=C=CC(C)C(N)(N)C(O)=S | -38.9 ± 0.8 | 15.1 ± 0.8
CC1=C(Cl)P1C.F/C(Br)=C\S | C[C@@H]1P(C)[C@@]1(Cl)[C@](F)(Br)C=S | -36.6 ± 0.8 | 19.6 ± 0.8
C/C=N/S.OCC(=S)C1=NOO1 | C[C@@H](N=S)S[C@@H](CO)C1=NOO1 | -2.8 ± 2.2 | 20.3 ± 0.9
C=C1OC1F.O/N=C1/NOP1 | O/N=C1/NOP1C[C@@H]1O[C@@H]1F | -39.7 ± 0.8 | 22.9 ± 0.8
CC(=N)C#CBr.NNCC1=CC1 | CC([NH-])=C=C(Br)[NH2+]NCC1=CC1 | 11.9 ± 0.8 | 23.2 ± 0.8
C=C(CF)NO.CCC(=S)OO | CCC(S)(C/C(CF)=N\O)OO | -21.8 ± 0.9 | 26.2 ± 0.8
C/C=C(\F)OC.CO/C=C(\C)S | CO[C@@H](F)[C@H](C)[C@H](OC)C(C)=S | -27.9 ± 0.8 | 30.1 ± 0.8
C#CC(N)C=O.OC1C=C(Br)C1 | N[C@@H](C=O)/C=C/[C@@H]1C(Br)=C[C@@H]1O | -38.4 ± 0.8 | 32.0 ± 0.8
FC1=CC=NC1.N=C1CC1C=O | O=C[C@@H]1C/C1=[NH+]/[C@]1(F)C=C[N-]C1 | 26.2 ± 2.2 | 32.8 ± 2.2
C/C(N)=C/CF.C/C=C(/O)N=S | C/C=C(/O)NSN/C(C)=C\CF | -20.9 ± 2.2 | 37.8 ± 2.2
C=NC1C=N1.Cc1cc(F)n(C)n1 | C=NC1=N[C@@H]1[C@@]1(F)CC(C)=NN1C | -13.1 ± 0.9 | 38.8 ± 0.9
CSCC(C)=O.Cc1ncoc1Cl | C=C(CSC)OC1NC(C)=C(Cl)O1 | 16.3 ± 0.9 | 41.0 ± 0.9
O=C=C1CC=N1.O=CC(F)Br | O=C[C@@]1(C(=O)[C@H](F)Br)CC=N1 | -33.8 ± 0.8 | 42.1 ± 0.8
FC1=CC=NC1.N=C1CC1C=O | O=C[C@@H]1C/C1=N/[C@]1(F)CC=NC1 | -25.1 ± 0.8 | 42.6 ± 0.9
CC/C=C/C=N.CC1C=N1 | CCCC(C=N)N1C=C1C | 11.9 ± 0.7 | 45.3 ± 0.8
C=CN(O)C=C.CC(=O)P(C)O | C=CN(O)CCOC(=C)P(C)O | -2.3 ± 0.8 | 48.9 ± 0.8
CCC#CC#N.OC[SiH2]O | CC/C(=C\C#N)O[SiH2]CO | -32.7 ± 0.7 | 49.7 ± 0.7
C=C(C#N)CS.N=C1COO1 | N=C=C(CS)C/N=C1/COO1 | 7.6 ± 0.8 | 51.8 ± 0.8
FC1=CC=NC1.N=C1CC1C=O | O=CC1=C(N[C@@H]2C=NC[C@H]2F)C1 | -8.0 ± 0.8 | 51.8 ± 0.8
FC1=CC=NC1.N=C1CC1C=O | O=C[C@@H]1C=C1N[C@@H]1C=NC[C@H]1F | -5.5 ± 0.9 | 54.1 ± 0.8
CSCC(C)=O.Cc1ncoc1Cl | CSCC(=O)C[C@@H]1N=C(C)[C@@H](Cl)O1 | -13.2 ± 0.9 | 63.7 ± 0.9
C=C1NCPS1.N#CCCP | C=C1NCP(C(=N)CCP)S1 | -10.9 ± 0.8 | 74.2 ± 0.8